Lowest calculated barriers found (gas phase, no zero-point energy; products apart; ±0.03 eV)

reaction, barrier, reaction energy (eV)
CNC(C)O/C=C\S>>C/C=N\C.O=CCS  1.46  +0.47
CNC(C)O/C=C\S>>C/C=N\C.O/C=C\S  1.86  +0.64
CNC(C)O/C=C\S>>C[C@H]1NC[C@@H](CS)O1  4.19  -0.73
C=CNCC(O)(Cl)P(C)N>>C=CN/C=C(\O)P(C)N.Cl  1.28  +0.63
C=CNCC(O)(Cl)P(C)N>>C=CNCC(=O)P(C)N.Cl  1.47  +0.43
C=CNCC(O)(Cl)P(C)N>>C=CNCC(C)(O)P(N)Cl  1.94  -0.76
C=CNCC(O)(Cl)P(C)N>>C=CNCC(O)(Cl)P=C.N  2.76  +1.51
C=CNCC(O)(Cl)P(C)N>>C/C=N/CC(O)(Cl)P(C)N  2.90  -0.27
C=CNCC(O)(Cl)P(C)N>>C=CN/C=C(/Cl)P(C)N.O  3.36  +0.46